Isomers, calculated energies in kcal/mol (gas phase, electronic energies; best shapes found; ±0.5 kcal/mol)

isomer,energy
C=C=CC1=C(C)OCC1,0.0
C#C/C=C1/CCOC1C,7.3
C=C1C=C2CCOC12C,15.5

---

isomer,energy
CN1CCOC1(C)NO,0.0
CNCCO/C(C)=N/O,3.4
C=CN(C)C(C)(O)NO,5.7
COCC/N=C(/C)NO,14.9
C=C(NO)N(C)CCO,16.6
C=C(NO)OCCNC,19.6
C[NH+]1CCOC1(C)[N-]O,44.4

---

isomer,energy
C=C(F)OC(=S)/C=C\N,0.0
C=C(F)OC(=S)/C=C/N,1.4
C=C(F)OC1=CC(N)S1,20.3

---

isomer,energy
C=C1C[C@@H](C(C)=O)[C@H](O)[C@H]1C,0.0
C=C1C[C@@H](C(C)=O)[C@@H](O)[C@@H]1C,1.4
C/C=C(/C)CC(C=O)C(C)=O,9.7

---

isomer,energy
CC1=C(C)C(=C=O)C1,0.0
C=C(C)C(C)=C=C=O,1.2
C[C@@]12C[C@@H]1CC2=C=O,11.4
CC1=C(C)C(C=O)=C1,26.2
C=C=C(C)CC#CO,38.0